[1,2] hydrogen shift, calculated barrier and reaction energy (gas phase, electronic energies; closed-shell steps only; from a machine-learned potential)

barrier, reaction energy in kJ/mol
C/C=C/B(C)C=O | C/C=C/[BH-](C)C#[O+] | 51 ± 2 | -21 ± 2
CB(C)CN(C)C | C[BH-](C)C=[N+](C)C | 77 ± 2 | 71 ± 2
[O-]C1=C[NH+]=[SiH]C1 | O=C1CN=[SiH]C1 | 254 ± 9 | 10 ± 2
CC1=NC(=S)N(O)C1 | CC1=NC(=S)[NH+]([O-])C1 | 255 ± 2 | 146 ± 2
CC[SiH](O)C(=S)SN | CC[SiH](O)C([S-])=[SH]#[NH+] | 334 ± 2 | 206 ± 2
CC1(C#N)CCN(N)C1 | CC1(C#N)C[CH-][NH+](N)C1 | 346 ± 3 | 247 ± 3